Calculated reactions (gas phase, electronic energies; relative to separate molecules)

**C=C(N)OC/N=N/S**

| product | barrier (kJ/mol) |
|---|---|
| C=C(N)OCNN=S | 120 ± 2 |
| C=NN(S)CC(N)=O | 125 ± 2 |
| N=C1CN(S)NCO1 | 172 ± 2 |
| CC(=N)OC/N=N/S | 247 ± 2 |
| C=C=N.OC/N=N/S | 261 ± 2 |
| C=C(N)O/C=N/NS | 262 ± 3 |

---

**COC(O)OCl.N/C=C(\F)CO**

| product | barrier (kJ/mol) |
|---|---|
| CO[C@H](N)[C@@](F)(CO)OC=O.Cl | 108 ± 4 |
| CO[C@H](OCl)O[C@](F)(CN)CO | 243 ± 4 |

---

**NCC(N)=C=S**

| product | barrier (kJ/mol) |
|---|---|
| NCC([S-])=C=[NH2+] | 170 ± 2 |
| C=N.NC#CS | 176 ± 2 |
| N/C=C(\N)C=S | 179 ± 2 |
| NC1(C=S)CN1 | 193 ± 9 |
| N=C(C=S)CN | 219 ± 9 |
| NCC1=C(N)S1 | 224 ± 2 |